Substitution at carbon: 4 computed examples (gas phase, no zero-point energy; relative to the pair in contact; products in contact; ±0.6 kcal/mol)

(reaction energy, barrier; kcal/mol)
BrCBr.C=[N+]([O-])[O-] | O=[N+]([O-])CCBr.[Br-] | -40 | 15
BrCBr.C=[N+]([O-])[O-] | C=[N+]([O-])OCBr.[Br-] | -19 | 17
C=[N+]([O-])[O-].SCBr | O=[N+]([O-])CCS.[Br-] | -42 | 17
C=[N+]([O-])[O-].SCBr | C=[N+]([O-])OCS.[Br-] | -11 | 20